Computed reactions, easiest found (gas phase, electronic energies; products apart; closed-shell steps only; machine-learned potential)

**[O-]C(O)/C=C/c1ccco1**
- O=CC(O)[CH-]c1ccco1: Ea = 16.9 ± 0.4 kcal/mol, reaction energy 8.9 ± 0.4 kcal/mol

**CC1(C)CCC(N)CO1**
- C=C(C)CCC(N)CO: Ea = 68.9 ± 0.6 kcal/mol, reaction energy 14.1 ± 0.6 kcal/mol
- CC(C)=CCC(N)CO: Ea = 79.8 ± 0.6 kcal/mol, reaction energy 11.9 ± 0.6 kcal/mol
- CC1(C)CCC(C)(N)O1: Ea = 90.1 ± 0.6 kcal/mol, reaction energy -8.4 ± 0.6 kcal/mol
- CC(C)CCC(N)C=O: Ea = 90.2 ± 2.1 kcal/mol, reaction energy 6.5 ± 0.6 kcal/mol
- CC(C)(O)CCC1[CH-][NH2+]1: Ea = 93.7 ± 0.6 kcal/mol, reaction energy 74.5 ± 0.6 kcal/mol
- CCC(C)(C)OCC=N: Ea = 103.2 ± 0.6 kcal/mol, reaction energy 18.5 ± 0.6 kcal/mol
- CCC(N)CCC(C)=O: Ea = 108.2 ± 2.1 kcal/mol, reaction energy -0.5 ± 0.6 kcal/mol
- CC1(C)CC(CN)CO1: Ea = 117.9 ± 0.6 kcal/mol, reaction energy 4.2 ± 0.6 kcal/mol

**CNOC(C)(CN)ON**
- C=N.CC(O)(CN)ON: Ea = 56.4 ± 0.7 kcal/mol, reaction energy -22.4 ± 0.6 kcal/mol
- C=C(CN)ONC.NO: Ea = 59.6 ± 0.6 kcal/mol, reaction energy 23.6 ± 0.6 kcal/mol
- C/C(=C\N)ON.CNO: Ea = 66.9 ± 0.6 kcal/mol, reaction energy 22.8 ± 0.6 kcal/mol